[1,5] hydrogen shift, calculated reaction energy (electronic energies, gas phase; closed-shell steps only; ±0.03 eV)

reaction energy in eV
CC#C/C(=N\N)PCCl → CC=C=C(N=N)PCCl: +0.31
C=C1C=C(N)C(Cl)C1 → CC1=CC(N)=C(Cl)C1: +0.03
C/C=N/C(=N)C1(F)CPC1=O → C/C=[NH+]/C(=N)C1(F)CP=C1[O-]: +0.90
C=C/C=C(\C)C(C)(F)CN → C=C(/C=C\C)C(C)(F)CN: +0.15
C=C(N)C1=C(S)OCOC1=C → C=C1OCOC(=S)/C1=C(\C)N: -0.57
C=C1C=C(N)C(Cl)C1 → CC1=CC(=N)C(Cl)C1: -0.08
CCC1=C(C(=O)NC)C1 → C/C=C1\C\C1=C(\O)NC: +0.81
O=C1SCOC2=C1C2 → OC1=C2C=C2OCS1: +1.23
OC1=NC(=S)N=C(O)C1 → Oc1cc(O)nc(S)n1: -0.85